Computed reactions, easiest found (gas phase, electronic energies; relative to separate molecules; ±4 kJ/mol)

product, reaction energy, barrier (kJ/mol)

**Cn1[nH]onc(N)[nH]1.O=N[C@H]1C[C@H]1O**
C[N+]1(CC(O)/C=N/O)[N-]C(N)=NON1	-116	168